Calculated barriers (gas phase, electronic energies; relative to separate molecules; closed-shell steps only; from a machine-learned potential)

From NCC1(S)CN=CS1
  NCC(=S)CNC=S   barrier 172 ± 2 kJ/mol
  NCC(=S)C/N=C\S   barrier 197 ± 2 kJ/mol
  NCc1cncs1.S   barrier 222 ± 2 kJ/mol
  [C-]#[N+]CC(S)(S)CN   barrier 242 ± 2 kJ/mol
  S[C@@]12CN[C@@H](NC1)S2   barrier 257 ± 2 kJ/mol
  NCC(S)/C=N\C=S   barrier 290 ± 2 kJ/mol
  CN.S=C1CN=CS1   barrier 304 ± 9 kJ/mol
  C/N=C\SC(=S)CN   barrier 324 ± 2 kJ/mol

---

From CC1=CCSC1Br
  Br.Cc1ccsc1   barrier 113 ± 2 kJ/mol
  CC1=CSCC1Br   barrier 122 ± 2 kJ/mol

---

From CC1=NC(C)N1.CCO/C=N/C
  C=N[C@H](OCC)N1[C@@H](C)N[C@@H]1C   barrier 189 ± 4 kJ/mol

---

From C/C(N)=C/O
  CC(=N)CO   barrier 249 ± 2 kJ/mol
  CC(=N)C=O.[H][H]   barrier 307 ± 1 kJ/mol
  C=C([NH3+])[CH-]O   barrier 327 ± 1 kJ/mol

---

From ClC[C@]1([C@H]2CO2)CO1
  CC(=O)C1(CCl)CO1   barrier 261 ± 9 kJ/mol
  OC/C(=C\Cl)C1CO1   barrier 281 ± 2 kJ/mol
  OC/C(CCl)=C1\CO1   barrier 306 ± 2 kJ/mol

---

From O=C1OC[C@H]([SiH3])[C@@H]1[SiH3]
  O=C=CC([SiH3])CO[SiH3]   barrier 210 ± 2 kJ/mol
  C=CC([SiH3])C(=O)O[SiH3]   barrier 263 ± 2 kJ/mol
  OC1=C([SiH3])C([SiH3])CO1   barrier 299 ± 2 kJ/mol
  C=C([SiH3])C([SiH3])C(=O)O   barrier 324 ± 2 kJ/mol
  O=C[C@H]([SiH3])[C@H]([SiH3])C=O   barrier 337 ± 2 kJ/mol
  O=C1[SiH2][C@@H](CO)[C@@H]1[SiH3]   barrier 337 ± 2 kJ/mol

---

From CON(CO)SC
  C=O.CSNCO   barrier 178 ± 9 kJ/mol
  C=O.CONSC   barrier 203 ± 2 kJ/mol
  COCN(O)SC   barrier 307 ± 2 kJ/mol
  COC.OCN=S   barrier 342 ± 2 kJ/mol

---

From C[C@](O)(F)[C@H]1CS1
  CC(=O)C1CS1.F   barrier 173 ± 2 kJ/mol
  C=C(O)C1CS1.F   barrier 241 ± 2 kJ/mol
  C/C(O)=C1/CS1.F   barrier 267 ± 2 kJ/mol
  C=C(F)C1CS1.O   barrier 326 ± 2 kJ/mol

---

From CC1(C)OC[BH-]2S[S+]21
  CB1SS1.CC(C)=O   barrier 201 ± 3 kJ/mol
  CC1(C)OCB(S)S1   barrier 232 ± 9 kJ/mol
  CC1(C)S[BH-]2C[O+]1S2   barrier 262 ± 9 kJ/mol
  C=C(C)[S+]1S[BH-]1CO   barrier 302 ± 2 kJ/mol

---

From C=C(SN)C(N)(S)[SiH2]O
  C=C(SN)C([NH3+])([S-])[SiH2]O   barrier 123 ± 3 kJ/mol
  CC([SiH2]O)(SN)C(=N)S   barrier 140 ± 3 kJ/mol
  C/C(SN)=C(/N)S[SiH2]O   barrier 172 ± 3 kJ/mol
  C=C1SN[Si@H](O)[C@@]1(N)S.[H][H]   barrier 204 ± 3 kJ/mol

---

From C=CCC1COC(=O)C1
  C=CC.O=C1C=CCO1   barrier 221 ± 2 kJ/mol
  C=CC.O=C1CC=CO1   barrier 254 ± 2 kJ/mol
  C=CCC(C=O)CC=O   barrier 344 ± 2 kJ/mol
  C=C/C=C/COC(=C)O   barrier 350 ± 2 kJ/mol
  C=CCC(=C)CC(=O)O   barrier 387 ± 2 kJ/mol
  O=C1C[C@H]2CCC[C@H]2O1   barrier 418 ± 2 kJ/mol

---

From N=C(N)CCS.NC1=C(F)CC1
  N=C1CCC1(F)C(N)(N)CCS   barrier 91 ± 4 kJ/mol
  N=C(CCS)N[C@]1(N)CC[C@H]1F   barrier 156 ± 4 kJ/mol
  N=C1CC[C@]1(F)N[C@@H](N)CCS   barrier 195 ± 4 kJ/mol